Reactions found by calculation (gas phase, electronic energies; relative to separate molecules; machine-learned potential, ±9 kJ/mol)

Br[C@@H]([SH:5])[C@@H:6]1C[O:7]1.C1=[C:4]=[N:3][CH:2]=C1[OH:1]>>Br[C@H]1[S:5][C@@:6]1(C[OH:7])[C@H:2]1C(=[O:1])C=[CH:4][NH:3]1
broken O1–H8, S5–H9, C6–O7, C6–H10; formed C2–C6, N3–H9, C4–H10, H8–O7, S5–C6
barrier 146 kJ/mol   ΔE -492 kJ/mol